Easiest reactions found, calculated (gas phase, electronic energies; products apart; closed-shell steps only)

Reactant: O=C1N[C@H](c2ccccc2)[C@@H]1C(F)F
Product: FC(F)/C=C\c1ccccc1.N=C=O
Barrier: 48.5 ± 1.0 kcal/mol
Reaction energy: 8.9 ± 1.0 kcal/mol

Reactant: O=C1N[C@H](c2ccccc2)[C@@H]1C(F)F
Product: OC1=N[C@H](c2ccccc2)[C@@H]1C(F)F
Barrier: 64.5 ± 1.0 kcal/mol
Reaction energy: 14.8 ± 1.0 kcal/mol

Reactant: O=C1N[C@H](c2ccccc2)[C@@H]1C(F)F
Product: O=C(C=C(F)F)N/C=C1/C=CC=CC1
Barrier: 70.8 ± 1.0 kcal/mol
Reaction energy: 28.5 ± 1.0 kcal/mol

Reactant: O=C1N[C@H](c2ccccc2)[C@@H]1C(F)F
Product: O=C=NC(CC(F)F)c1ccccc1
Barrier: 102.5 ± 1.0 kcal/mol
Reaction energy: -9.1 ± 1.0 kcal/mol

Reactant: N#Cc1ccc(C2CC(=O)N2)cc1
Product: C=C([O-])/[NH+]=C/c1ccc(C#N)cc1
Barrier: 46.8 ± 2.2 kcal/mol
Reaction energy: 31.9 ± 0.9 kcal/mol

Reactant: N#Cc1ccc(C2CC(=O)N2)cc1
Product: C=Cc1ccc(C#N)cc1.N=C=O
Barrier: 47.5 ± 0.9 kcal/mol
Reaction energy: 8.8 ± 0.9 kcal/mol

Reactant: N#Cc1ccc(C2CC(=O)N2)cc1
Product: C=C=O.N#Cc1ccc(C=N)cc1
Barrier: 61.6 ± 0.9 kcal/mol
Reaction energy: 31.7 ± 0.9 kcal/mol

Reactant: N#Cc1ccc(C2CC(=O)N2)cc1
Product: N#Cc1ccc(C2CC(O)=N2)cc1
Barrier: 63.3 ± 0.9 kcal/mol
Reaction energy: 14.9 ± 0.9 kcal/mol

Reactant: N#Cc1ccc(C2CC(=O)N2)cc1
Product: N#Cc1ccc(C(N)C=C=O)cc1
Barrier: 82.2 ± 0.9 kcal/mol
Reaction energy: 17.2 ± 0.9 kcal/mol

Reactant: N#Cc1ccc(C2CC(=O)N2)cc1
Product: CC(N=C=O)c1ccc(C#N)cc1
Barrier: 100.3 ± 0.9 kcal/mol
Reaction energy: -7.5 ± 0.9 kcal/mol

Reactant: CC[C@H]1NC(=O)[C@@H]1CC(C)=O
Product: CC/C=C/CC(C)=O.N=C=O
Barrier: 50.1 ± 0.8 kcal/mol
Reaction energy: 13.8 ± 0.8 kcal/mol

Reactant: CC[C@H]1NC(=O)[C@@H]1CC(C)=O
Product: CC[C@@H]1[C@H]2C[C@@](C)(O)N1C2=O
Barrier: 77.0 ± 0.8 kcal/mol
Reaction energy: 26.1 ± 0.8 kcal/mol

Reactant: CC[C@H]1NC(=O)[C@@H]1CC(C)=O
Product: CCC(=N)C(C=O)CC(C)=O
Barrier: 99.3 ± 0.8 kcal/mol
Reaction energy: 10.9 ± 0.8 kcal/mol

Reactant: CC[C@H]1NC(=O)[C@@H]1CC(C)=O
Product: CC[C@@H]1[C@@H](CC(C)=O)N1C=O
Barrier: 99.5 ± 2.1 kcal/mol
Reaction energy: 21.8 ± 0.8 kcal/mol

Reactant: O=C1CC(Oc2ccccc2)N1
Product: O=C1C=CC=CC1.O=C1CC=N1
Barrier: 59.2 ± 0.8 kcal/mol
Reaction energy: 48.9 ± 0.9 kcal/mol

Reactant: O=C1CC(Oc2ccccc2)N1
Product: N=CCC(=O)Oc1ccccc1
Barrier: 60.7 ± 0.8 kcal/mol
Reaction energy: -4.0 ± 0.8 kcal/mol

Reactant: O=C1CC(Oc2ccccc2)N1
Product: O=C1CC=N1.Oc1ccccc1
Barrier: 63.4 ± 0.8 kcal/mol
Reaction energy: 30.1 ± 0.8 kcal/mol

Reactant: O=C1CC(Oc2ccccc2)N1
Product: C=C=O.N=COc1ccccc1
Barrier: 64.1 ± 0.8 kcal/mol
Reaction energy: 29.7 ± 0.8 kcal/mol

Reactant: O=C1CC(Oc2ccccc2)N1
Product: OC1=NC(Oc2ccccc2)C1
Barrier: 65.3 ± 0.9 kcal/mol
Reaction energy: 16.9 ± 0.8 kcal/mol

Reactant: O=C1CC(Oc2ccccc2)N1
Product: NC(C=C=O)Oc1ccccc1
Barrier: 83.1 ± 0.8 kcal/mol
Reaction energy: 14.4 ± 0.8 kcal/mol

Reactant: O=C1CC(Oc2ccccc2)N1
Product: N=C(CC=O)Oc1ccccc1
Barrier: 97.0 ± 0.9 kcal/mol
Reaction energy: 4.3 ± 0.8 kcal/mol

Reactant: O=C1CC(Oc2ccccc2)N1
Product: CC(N=C=O)Oc1ccccc1
Barrier: 97.1 ± 0.8 kcal/mol
Reaction energy: -8.6 ± 0.8 kcal/mol

Reactant: O=C1N[C@H](F)[C@H]1C1CCC1
Product: F.O=C1N=CC1C1CCC1
Barrier: 61.5 ± 0.7 kcal/mol
Reaction energy: 29.2 ± 0.7 kcal/mol

Reactant: O=C1N[C@H](F)[C@H]1C1CCC1
Product: O=C=NC(F)CC1CCC1
Barrier: 105.3 ± 0.7 kcal/mol
Reaction energy: -5.4 ± 0.7 kcal/mol

Reactant: O=C1N[C@H](C(F)(F)F)[C@H]1Cl
Product: FC(F)(F)/C=C/Cl.N=C=O
Barrier: 58.4 ± 0.8 kcal/mol
Reaction energy: 8.6 ± 0.7 kcal/mol

Reactant: O=C1N[C@H](C(F)(F)F)[C@H]1Cl
Product: N=CC(F)(F)F.O=C=CCl
Barrier: 62.5 ± 2.1 kcal/mol
Reaction energy: 45.0 ± 0.7 kcal/mol

Reactant: O=C1N[C@H](C(F)(F)F)[C@H]1Cl
Product: OC1=N[C@H](C(F)(F)F)[C@H]1Cl
Barrier: 64.9 ± 0.7 kcal/mol
Reaction energy: 14.2 ± 0.7 kcal/mol

Reactant: O=C1N[C@H](C(F)(F)F)[C@H]1Cl
Product: NC(C(Cl)=C=O)C(F)(F)F
Barrier: 81.1 ± 0.7 kcal/mol
Reaction energy: 20.3 ± 0.7 kcal/mol

Reactant: O=C1N[C@H](C(F)(F)F)[C@H]1Cl
Product: Cl.O=C1C=C(C(F)(F)F)N1
Barrier: 83.2 ± 0.7 kcal/mol
Reaction energy: 39.6 ± 0.7 kcal/mol

Reactant: O=C1N[C@H](C(F)(F)F)[C@H]1Cl
Product: F.O=C1NC(=C(F)F)C1Cl
Barrier: 83.7 ± 0.7 kcal/mol
Reaction energy: 35.9 ± 0.7 kcal/mol

Reactant: O=C1N[C@H](C(F)(F)F)[C@H]1Cl
Product: OC1=C(Cl)C(C(F)(F)F)N1
Barrier: 89.8 ± 0.7 kcal/mol
Reaction energy: 28.7 ± 0.7 kcal/mol

Reactant: O=C1N[C@H](C(F)(F)F)[C@H]1Cl
Product: O=C1NC(F)(F)[C@H](F)[C@H]1Cl
Barrier: 91.8 ± 0.7 kcal/mol
Reaction energy: -10.6 ± 0.7 kcal/mol